Calculated reactions, lowest barriers found (gas phase, electronic energies; products apart; closed-shell steps only; machine-learned potential, ±0.5 kcal/mol)

Reactant: C=CCCCNO
Product: C=CC.C=CNO
Reaction energy: +20.6 kcal/mol
Barrier: 59.0 kcal/mol

Reactant: C=CCCCNO
Product: C=CCCC=N.O
Reaction energy: -26.6 kcal/mol
Barrier: 60.2 kcal/mol

Reactant: C=CCCCNO
Product: CC1CCCN1O
Reaction energy: -18.6 kcal/mol
Barrier: 76.4 kcal/mol

Reactant: C=CCCCNO
Product: C=CCCNCO
Reaction energy: -29.9 kcal/mol
Barrier: 85.0 kcal/mol